Partners for N#C/C=C/c1ccncc1: lowest calculated barriers found (gas phase, electronic energies; relative to separate molecules; closed-shell steps only; ±0.04 eV)

hydrazine: N#CCC(NN)c1ccncc1, barrier 1.80 eV, ΔE -0.85 eV
hydroxylamine: N#CCC(ON)c1ccncc1, barrier 2.12 eV, ΔE -0.65 eV
cyclopentadiene: N#C/C=C/C1=C[C@H]2[C@@H]3C=C[C@@H](C3)N2C=C1, barrier 1.53 eV, ΔE +0.33 eV
methylborane: CBC(C#N)Cc1ccncc1, barrier 0.00 eV, ΔE -1.44 eV
hydrogen bromide: N=C(Br)/C=C/c1ccncc1, barrier 1.31 eV, ΔE -0.32 eV
ammonia: N#CCC(N)c1ccncc1, barrier 1.94 eV, ΔE -0.62 eV
ozone: N#C[C@H]1OOO[C@@H]1c1ccncc1, barrier 0.25 eV, ΔE -2.01 eV
formonitrile oxide: C(=C\c1ncno1)/c1ccncc1, barrier 0.60 eV, ΔE -2.40 eV
silane: N#C/C=C/C1=CCN=CC1[SiH3], barrier 1.80 eV, ΔE -0.04 eV